Easiest reactions found, calculated (electronic energies, gas phase; products apart; closed-shell steps only; from a machine-learned potential)

C=C1C=C(O)N1C(C)N

| product | barrier (kcal/mol) | reaction energy (kcal/mol) | kind |
|---|---|---|---|
| C=C=C/C(O)=N/C(C)N | 28.3 ± 0.6 | -9.0 ± 0.6 | ring opening |
| C=C(C=C=O)[N-]C(C)[NH3+] | 34.7 ± 0.6 | 26.5 ± 0.7 |  |
| C=C1CC(O)=N1.CC=N | 44.5 ± 0.7 | 8.8 ± 0.6 |  |
| C=C1CC(O)=N1.C=CN | 47.8 ± 0.7 | 11.8 ± 0.6 |  |
| C=C1C=C([O-])[NH+]1C(C)N | 52.9 ± 0.6 | -2.4 ± 0.6 | [1,3] hydrogen shift |
| C=C(C=C=O)NC(C)N | 53.3 ± 0.6 | -14.4 ± 0.6 |  |
| CC1=C[C@]2(O)N[C@@H](C)N12 | 73.0 ± 2.1 | 7.5 ± 0.6 |  |

S=C=C1C=CC12CS2

| product | barrier (kcal/mol) | reaction energy (kcal/mol) | kind |
|---|---|---|---|
| S=C=C=C/C=C1\CS1 | 28.4 ± 0.7 | 0.4 ± 0.6 | ring opening |
| [S+]#CC1=C(C[S-])C=C1 | 45.8 ± 2.1 | 45.0 ± 2.1 | ring opening |
| [S-]/C=C1\C=CC12C=[S+]2 | 65.3 ± 2.1 | 37.4 ± 2.1 | [1,4] hydrogen shift |

CCN1[C@H](C)C[C@@]1(C)CBr

| product | barrier (kcal/mol) | reaction energy (kcal/mol) | kind |
|---|---|---|---|
| C/C=N\CC.C=C(C)CBr | 60.8 ± 2.1 | 17.1 ± 0.7 | retro-[2+2] cycloaddition |
| C=CC.CC/N=C(\C)CBr | 66.7 ± 2.1 | 15.2 ± 0.7 | retro-[2+2] cycloaddition |

C/C(O)=C/N([SiH3])CF

| product | barrier (kcal/mol) | reaction energy (kcal/mol) | kind |
|---|---|---|---|
| C=C=CN([SiH3])CF.O | 85.0 ± 0.6 | 34.2 ± 0.6 | loss of water |
| C.O=C=CN([SiH3])CF | 96.7 ± 0.6 | 25.0 ± 0.6 | loss of methane |

CC12N=C1C2=C=O

| product | barrier (kcal/mol) | reaction energy (kcal/mol) | kind |
|---|---|---|---|
| [C-]#[N+]C(C)=C=C=O | 1.1 ± 0.5 | -45.0 ± 0.5 |  |
| CC1=C(C#N)C1=O | 22.9 ± 0.7 | -57.4 ± 0.5 |  |
| CC1=NC1=C=C=O | 42.2 ± 2.1 | -31.2 ± 0.5 |  |

C[C@H]1C[C@@H](O)[C@@H](Cl)[C@]1(F)Cl

| product | barrier (kcal/mol) | reaction energy (kcal/mol) | kind |
|---|---|---|---|
| C[C@H]1C[C@@H](O)C(Cl)=C1F.Cl | 52.8 ± 0.7 | 17.4 ± 0.7 | loss of hydrogen chloride |
| C[C@H]1C[C@@](O)(Cl)C[C@]1(F)Cl | 68.2 ± 0.7 | -4.5 ± 0.7 |  |
| C[C@H]1C=C[C@@H](Cl)[C@]1(F)Cl.O | 68.3 ± 0.7 | 12.6 ± 0.7 | loss of water |
| C[C@@H](CC=O)[C@@](F)(Cl)CCl | 86.7 ± 0.7 | 7.2 ± 0.7 |  |
| CC(C)[C@@](F)(Cl)[C@H](Cl)C=O | 90.8 ± 0.7 | 9.2 ± 0.7 |  |